Calculated barriers (gas phase, electronic energies; ±0.4 kcal/mol)

reactant: C=C(C)[C@H]1O[C@:1]1([OH:2])[O:3]C=[O:4]
product: C(=[O:3])[OH:4].C=C(C)C1O[C:1]1=[O:2]
bonds: broken C1–O3, O2–H5; formed O4–H5
barrier: 18.8 kcal/mol

reactant: CC(=[CH2:1])[C@H:2]1O[C@@:3]1(OC=O)[OH:4]
product: CC([CH3:1])=[CH:2]O[C:3](OC=O)=[O:4]
bonds: broken C2–C3, O4–H5; formed C1–H5
barrier: 32.3 kcal/mol

reactant: C=C(C)[C@H]1[O:1][C@@:2]1(OC=O)[OH:3]
product: C=C(C)C([OH:1])[C:2](OC=O)=[O:3]
bonds: broken O1–C2, O3–H4; formed O1–H4
barrier: 37.0 kcal/mol